Computed reactions, easiest found (gas phase, no zero-point energy; reactants and products apart)

CN1COC1(C=N)C(F)=S

| product | barrier (kcal/mol) | reaction energy (kcal/mol) |
|---|---|---|
| C#N.CN1CO/C1=C(\F)S | 35.2 ± 0.7 | 14.2 ± 0.7 |
| C=NCO/C(C=N)=C(\F)S | 36.9 ± 0.7 | -2.9 ± 0.7 |
| C=NC.N=CC(=O)C(F)=S | 38.1 ± 0.7 | 3.2 ± 0.7 |
| C/N=C(/C=N)C(F)=S.C=O | 40.7 ± 0.7 | 2.4 ± 0.7 |
| C=NCO/C(=C\N)C(F)=S | 43.2 ± 0.7 | -20.2 ± 0.7 |
| C=NCO/C(=C/N)C(F)=S | 50.6 ± 0.7 | -16.5 ± 0.7 |
| CN(C=O)[C@@]1(C=N)S[C@@H]1F | 61.1 ± 0.7 | -33.9 ± 0.7 |

---

CS[C@@H]1C[C@@H]1S.NC1(S)C=N1

| product | barrier (kcal/mol) | reaction energy (kcal/mol) |
|---|---|---|
| CS[C@@H]1C[C@@H]1S[C@H]1N[C@]1(N)S | 39.3 ± 0.8 | -31.2 ± 0.8 |

---

O=C([BH2-][O+]1CC12CCC2)CS

| product | barrier (kcal/mol) | reaction energy (kcal/mol) |
|---|---|---|
| SCC1BOCC2(CCC2)O1 | 22.8 ± 0.8 | -54.8 ± 0.8 |
| CC1(OBC(=O)CS)CCC1 | 43.8 ± 0.8 | -53.0 ± 0.8 |

---

C#CN(C)N=C.OC1C=NSS1

| product | barrier (kcal/mol) | reaction energy (kcal/mol) |
|---|---|---|
| C=NN(C)C(=C)OC1C=NSS1 | 25.3 ± 0.8 | -35.5 ± 0.8 |

---

C=C.O=C(CO)NO.[OH+]=[Si-]Cl

| product | barrier (kcal/mol) | reaction energy (kcal/mol) |
|---|---|---|
| CCCl.O=C(CO)/[N+](O)=[Si-]\O | 26.9 ± 0.8 | -10.3 ± 0.8 |

---

CCC(F)=C=NC(C)=O

| product | barrier (kcal/mol) | reaction energy (kcal/mol) |
|---|---|---|
| C=C=O.CCC(F)C#N | 46.4 ± 0.7 | -0.8 ± 0.6 |
| C/C=C(F)/C=N\C(C)=O | 60.8 ± 0.6 | -18.1 ± 0.6 |
| C=C(O)N=C=C(F)CC | 71.5 ± 0.6 | 15.7 ± 0.6 |
| C=C=O.CCC(F)=C=N | 72.0 ± 0.7 | 29.7 ± 0.6 |

---

NC1(N)CC[C@@H]2N[C@H]21

| product | barrier (kcal/mol) | reaction energy (kcal/mol) |
|---|---|---|
| NC1(N)[CH-][NH+]=CCC1 | 6.4 ± 0.6 | -48.1 ± 0.6 |

---

C=C(S)C(N)=O

| product | barrier (kcal/mol) | reaction energy (kcal/mol) |
|---|---|---|
| C=C1SC1=O.N | 44.5 ± 0.6 | 42.2 ± 0.4 |
| C=C(S)C(=N)O | 46.6 ± 0.4 | 11.8 ± 0.4 |
| CC(=S)C(N)=O | 54.0 ± 0.4 | -4.1 ± 0.4 |
| NC1(O)CC1=S | 54.3 ± 0.4 | 45.4 ± 0.4 |
| NC1=C(S)CO1 | 57.3 ± 0.4 | 36.7 ± 0.4 |
| C=CS.N=C=O | 80.7 ± 0.4 | 18.2 ± 0.4 |